Easiest reactions found, calculated (electronic energies, gas phase; reactants and products apart; closed-shell steps only)

Start: C=CC1(CC)C=CN1

| product | barrier (kJ/mol) | reaction energy (kJ/mol) | kind |
|---|---|---|---|
| C=C/C(=C\C=N)CC | 116 ± 2 | -93 ± 2 | ring opening |
| C=C/C(=C/C=N)CC | 120 ± 2 | -94 ± 2 | ring opening |
| CC[C@@]12N=C[C@@H]1[C@@H]2C | 225 ± 2 | 31 ± 2 |  |
| CC[C@@]12CC[C@@H]1C=N2 | 259 ± 2 | -22 ± 2 |  |
| C=C.C=CC1=CCN1 | 266 ± 2 | 97 ± 2 | loss of ethylene |
| C#C.CCC1=CCN1 | 308 ± 2 | 160 ± 2 | loss of acetylene |

Start: CNSNC.O=c1occ(F)o1

| product | barrier (kJ/mol) | reaction energy (kJ/mol) | kind |
|---|---|---|---|
| CNSN(C)C(=O)OCC(=O)F | 61 ± 4 | -193 ± 4 |  |
| CNSN(C)C1(O)OC=C(F)O1 | 154 ± 4 | -10 ± 4 | addition |

Start: C=C1COC1C.N#CCC(N)=S

| product | barrier (kJ/mol) | reaction energy (kJ/mol) | kind |
|---|---|---|---|
| C[C@@H]1OC[C@]1(C)NC(=S)CC#N | 279 ± 4 | -108 ± 4 | addition |

Start: N#CSSC1CC1

| product | barrier (kJ/mol) | reaction energy (kJ/mol) | kind |
|---|---|---|---|
| S=C=NCCC=S | 204 ± 2 | -27 ± 2 |  |
| N=C=S.S=C1CC1 | 214 ± 2 | 117 ± 2 |  |
| N#CSCCC=S | 263 ± 9 | -11 ± 2 |  |
| C=CCSSC#N | 273 ± 2 | -23 ± 2 |  |
| N#CSCC1CS1 | 289 ± 9 | -25 ± 2 |  |
| C=C(C)SSC#N | 304 ± 9 | -33 ± 2 |  |

Start: C=COCC(N)OCO

| product | barrier (kJ/mol) | reaction energy (kJ/mol) | kind |
|---|---|---|---|
| C=COCC(N)O.C=O | 204 ± 3 | 62 ± 3 | loss of formaldehyde |
| C=C(N)OCO.CC=O | 230 ± 3 | 3 ± 3 | loss of acetaldehyde |
| C[C@@H]1N[C@H](OCO)CO1 | 273 ± 3 | -55 ± 3 |  |
| C=CNC(CO)OCO | 389 ± 3 | -9 ± 3 |  |

Start: C#C/C(F)=N/C(O)S

| product | barrier (kJ/mol) | reaction energy (kJ/mol) | kind |
|---|---|---|---|
| C#C/C(F)=[NH+]/C(O)[S-] | 144 ± 2 | 106 ± 2 | [1,3] hydrogen shift |
| C#C/C(F)=N/C=S.O | 166 ± 2 | 55 ± 2 | loss of water |
| C#C/C(F)=N/C=O.S | 189 ± 2 | 33 ± 2 | loss of hydrogen sulfide |
| O/C=N/C(F)=C=CS | 237 ± 2 | -35 ± 2 | [1,5] shift of a group |